[R]C(=C)COC=C: calculated barriers for 5 substituents R (electronic energies, gas phase; closed-shell steps only; lowest routes found; ±0.7 kcal/mol)

R = trifluoromethoxy: C=COCC(=C)OC(F)(F)F → CC1(OC(F)(F)F)C=COC1

R,barrier / kcal/mol,reaction energy / kcal/mol
dimethylphosphino,92,-19
trimethylsilyl,91,-17
amino,73,-14
dihydroxyboryl,94,-16
trifluoromethoxy,95,-23